Computed reactions and their energies (gas phase, no zero-point energy; products apart; closed-shell steps only; from a machine-learned potential, ±0.8 kcal/mol)

reactant: CCNC([NH:1]c1ccc(N)cc1)=[S:2]
product: CCN/C(=[N:1]/c1ccc(N)cc1)[SH:2]
bonds: broken N1-H3; formed S2-H3
reaction energy: 8 kcal/mol

reactant: CC[NH:1]C(=S)N[c:2]1ccc(N)c[cH:3]1
product: CC[N:1]1C(=S)N[C@H:2]2C=CC(N)=C[C@H:3]12
bonds: broken N1-H4; formed N1-C3, C2-H4
reaction energy: 22 kcal/mol

reactant: CCNC(=S)[NH:1]c1ccc(N)c[cH:2]1
product: CCNC(=S)/[N:1]=C1\C=CC(N)=C[CH2:2]1
bonds: broken N1-H3; formed C2-H3
reaction energy: 25 kcal/mol

reactant: CS(=O)(=O)NC(=[S:1])[NH:2][CH2:3]C#[CH:4]
product: CS(=O)(=O)NC([S:1][CH:4]=C=[CH2:3])=[NH:2]
bonds: broken N2-C3; formed S1-C4
reaction energy: 8 kcal/mol

reactant: C#CC[NH:2]C(NS(C)(=O)=O)=[S:1]
product: C#CC/[N:2]=C(\NS(C)(=O)=O)[SH:1]
bonds: broken N2-H3; formed S1-H3
reaction energy: 21 kcal/mol

reactant: C#CC[NH:3][C:2](=S)[NH:1]S(C)(=O)=[O:4]
product: C#CC[N:3]=[C:2]=S.CS(=O)(=[NH:1])[OH:4]
bonds: broken N1-C2, N3-H5; formed O4-H5
reaction energy: 44 kcal/mol

reactant: C#CC[NH:2]C(=S)[NH:1]S(C)(=O)=O
product: C#CC/[N:2]=C(\[S-])[NH2+:1]S(C)(=O)=O
bonds: broken N2-H3; formed N1-H3
reaction energy: 40 kcal/mol

reactant: C#CCNC(=S)NS(=O)([CH3:1])=[O:2]
product: C#CCNC(=S)NS(=O)(=[CH2:1])[OH:2]
bonds: broken C1-H3; formed O2-H3
reaction energy: 50 kcal/mol